Computed activation energies (gas phase, electronic energies; relative to separate molecules; closed-shell steps only)

# BrC#CC1CC1.C=NCONC

| product | barrier (kcal/mol) | kind |
|---|---|---|
| C=NCO[NH+](C)/C(=[C-]\Br)C1CC1 | 28 ± 1 | addition |

# Br[C@H]1[C@H]2C[C@@]12Br

| product | barrier (kcal/mol) | kind |
|---|---|---|
| C=C(Br)/C=C/Br | 40 ± 1 |  |
| C=C/C(Br)=C\Br | 46 ± 1 |  |
| BrCC1=CC1Br | 61 ± 2 |  |
| Br/C=C1\CC1Br | 62 ± 2 |  |

# C[C@]1(Br)CCO[C@@]1(F)Br

| product | barrier (kcal/mol) | kind |
|---|---|---|
| CC1(F)CCOC1(Br)Br | 50 ± 1 |  |
| Br.CC1=CCOC1(F)Br | 56 ± 1 | loss of hydrogen bromide |
| C[C@H]1[C@@H](Br)CO[C@@]1(F)Br | 70 ± 1 |  |
| F[C@@]1(Br)OCC[C@@H]1CBr | 75 ± 1 |  |
| CC(Br)(CCF)C(=O)Br | 75 ± 1 |  |
| CC(Br)(Br)C1(F)CCO1 | 87 ± 1 |  |

# C[Si]1(C)CCC1.N=CC(Cl)CS

| product | barrier (kcal/mol) | kind |
|---|---|---|
| CCC[Si](C)(C)C(Cl)(C=N)CS | 65 ± 1 |  |